Loss of hydrogen bromide: 12 computed examples (electronic energies, gas phase; products apart; closed-shell steps only)

reaction energy, barrier in kcal/mol
- CO[C@@]1(F)C[C@@H](Br)C=N1 → Br.COC1(F)C=CC=N1: 24.1 ± 0.7, 58.6 ± 0.7
- C[C@@H](Br)C1=C[C@H]2C[C@@H]12 → Br.C=CC1=C[C@H]2C[C@@H]12: 19.3 ± 0.6, 45.4 ± 0.6
- CN(CCN)SBr → Br.C=[N+]([S-])CCN: 28.5 ± 0.5, 40.0 ± 0.5
- C#C[C@@](C)(O)[C@@H](C)Br → Br.C#CC(C)(O)C=C: 24.9 ± 0.6, 59.2 ± 0.6
- CCCC(O)(Br)C=S → Br.CCCC(O)=C=S: 31.3 ± 0.6, 46.3 ± 2.1
- O=C(F)C1(Br)NCOC[SiH2]1 → Br.O=C(F)C1=NCOC[SiH2]1: 18.7 ± 0.7, 25.9 ± 0.7
- CC(C)(Br)CCC#CC=O → Br.C=C(C)CCC#CC=O: 22.9 ± 0.7, 50.6 ± 0.7
- C=C(O)C(=O)Br → Br.O=C1C=C1O: 50.5 ± 0.5, 70.6 ± 0.5
- C[C@@]1(F)C(=S)CN[C@H]1Br → Br.CC1(F)C=NCC1=S: 16.9 ± 0.7, 21.3 ± 0.7
- C#C[C@@](C)(O)[C@@H](C)Br → Br.C#CC(C)C(C)=O: 6.8 ± 0.6, 52.1 ± 0.6
- CC(O)C(Br)Br → Br.C/C(O)=C\Br: 16.3 ± 0.5, 63.8 ± 0.4
- C[C@@]1(O)NN=CN=C1[C@H](O)Br → Br.CC1(O)NN=CN=C1C=O: 15.5 ± 0.8, 32.7 ± 0.8